Calculated start, saddle point and product (gas phase, electronic energies; ±0.6 kcal/mol)

C=C(NN)[SiH2]CCCl → C/C(=N/N)[SiH2]CCCl ([1,3] hydrogen shift)

19
reactant, positions in Å
C 0.7 -1.9 2.0
C -0.0 -1.0 1.3
N -1.4 -1.1 1.1
N -2.1 0.1 0.9
Si 0.8 0.4 0.3
C 0.3 0.4 -1.5
C 1.0 1.5 -2.3
Cl 0.5 1.5 -4.0
H 0.3 -2.7 2.5
H 1.8 -1.8 2.0
H -1.8 -1.7 1.8
H -2.3 0.5 1.7
H -2.9 -0.1 0.3
H 2.3 0.2 0.5
H 0.5 1.7 0.9
H -0.7 0.4 -1.6
H 0.7 -0.6 -1.9
H 0.6 2.5 -1.9
H 2.0 1.5 -2.3

19
transition state, 56.1 kcal/mol above the reactant
C 0.4 -2.0 2.1
C -0.0 -1.0 1.1
N -1.3 -1.3 0.9
N -2.2 -0.2 0.7
Si 0.8 0.4 0.3
C 0.4 0.5 -1.5
C 1.0 1.7 -2.2
Cl 0.5 1.8 -4.0
H 0.1 -1.8 3.1
H 1.4 -2.4 2.0
H -1.0 -2.3 1.7
H -2.3 0.3 1.5
H -3.1 -0.6 0.4
H 2.3 0.2 0.4
H 0.5 1.7 1.0
H -0.7 0.6 -1.6
H 0.7 -0.4 -2.0
H 0.7 2.7 -1.8
H 2.1 1.7 -2.2

19
product, -8.0 kcal/mol relative to the reactant
C 0.4 -2.2 1.6
C -0.4 -1.0 1.1
N -1.7 -1.2 1.1
N -2.4 -0.1 0.6
Si 0.5 0.5 0.5
C 0.4 0.5 -1.4
C 1.2 1.7 -2.0
Cl 1.1 1.8 -3.8
H 1.0 -1.9 2.5
H 1.1 -2.5 0.9
H -0.3 -3.0 1.8
H -2.1 0.8 0.9
H -3.4 -0.3 0.9
H 1.9 0.4 0.9
H -0.1 1.7 1.0
H -0.6 0.6 -1.7
H 0.8 -0.4 -1.8
H 0.7 2.7 -1.6
H 2.2 1.7 -1.7

Bond lengths, start to saddle to product (Å; atoms in order): N3–H11 1.01, 1.32, 2.45; C1–H11 2.56, 1.53, 1.09